Calculated reactions, lowest barriers found (gas phase, no zero-point energy; relative to separate molecules; from a machine-learned potential)

From C#CC/C=C/C=[OH+]
- C1=CC2CC2=C[OH+]1: energy change 30.6 ± 0.4 kcal/mol; barrier 38.9 ± 0.3 kcal/mol

---

From C/C(S)=N/O.C=C1C(=O)N1F
- CC(=S)N(O)C(=O)/C(C)=N/F: energy change -66.7 ± 0.8 kcal/mol; barrier 25.8 ± 0.8 kcal/mol
- C=C1N(F)C1(O)N(O)C(C)=S: energy change -17.1 ± 0.8 kcal/mol; barrier 31.2 ± 0.8 kcal/mol

---

From C=NCC(=C)O.CC1NN=C1P
- C=C(O)CNC[C@]1(P)N=N[C@H]1C: energy change -21.6 ± 0.8 kcal/mol; barrier 28.8 ± 0.8 kcal/mol